Computed activation energies (gas phase, electronic energies; relative to separate molecules; closed-shell steps only; ±0.04 eV)

ClC1(CBr)C[NH:3]1.FC(=S)O[N:2]=[CH2:1] → FC(=S)O[NH:2][CH2:1][N:3]1CC1(Cl)CBr (addition): broken N3–H4; formed C1–N3, N2–H4; activation energy 1.86 eV

ClC1(CBr)N[CH2:3]1.FC(=S)O[N:2]=[CH2:1] → FC(=S)O[NH:2][CH2:1][C@@H:3]1N[C@@]1(Cl)CBr (addition): broken C3–H4; formed C1–C3, N2–H4; activation energy 3.86 eV